Calculated reaction energies (gas phase, no zero-point energy; reactants and products apart; closed-shell steps only; from a machine-learned potential)

From BN(O)C1(NC)CS1
1. BN(O)/C(C[S-])=[NH+]\C; reaction energy +51 ± 2 kJ/mol  (ring opening)
2. BN(O)C(C=S)NC; reaction energy +6 ± 2 kJ/mol

* * *

From Cc1ccc(C=C=O)cc1.[CH]N=O
1. CC1=CC=C(C=C=O)[C@@H]2C=NO[C@H]12; reaction energy -63 ± 4 kJ/mol  ([3+2] cycloaddition)
2. CC1=CC/C(=C/C(=O)C#[N+][O-])C=C1; reaction energy +3 ± 4 kJ/mol  (addition)

* * *

From C=C[C@@](C)(F)[C@H](O)OC
1. C/C=C(/C)F.COC=O; reaction energy -8 ± 3 kJ/mol
2. C=CC(C)(F)C=O.CO; reaction energy +66 ± 3 kJ/mol  (loss of methanol)
3. C/C=C(\C)F.COC=O; reaction energy -3 ± 3 kJ/mol
4. C=CC(=C)C(O)OC.F; reaction energy +61 ± 3 kJ/mol  (loss of hydrogen fluoride)
5. C=C/C(C)=C(/O)OC.F; reaction energy +45 ± 3 kJ/mol  (loss of hydrogen fluoride)
6. C=C=C(C)C(O)OC.F; reaction energy +106 ± 3 kJ/mol  (loss of hydrogen fluoride)
7. CO[C@H]1O[C@@H](C)[C@@]1(C)F; reaction energy +23 ± 3 kJ/mol
8. CO[C@H]1OCC[C@@]1(C)F; reaction energy -36 ± 3 kJ/mol
9. C=CC(C)F.COC=O; reaction energy +10 ± 3 kJ/mol
10. C[C@@H]1CO[C@@H](O)[C@]1(C)F; reaction energy -95 ± 3 kJ/mol
11. C=C[C@](O)(F)[C@@H](C)OC; reaction energy +2 ± 3 kJ/mol

* * *

From CC1=C2PC12C
1. CC#CC(C)=P; reaction energy -124 ± 2 kJ/mol
2. CC1=C(C)C1=P; reaction energy -81 ± 2 kJ/mol  (ring opening)
3. CC1=CP=C1C; reaction energy -91 ± 2 kJ/mol

* * *

From C=C1CONC=C1/C=C/C
1. C/C=C/C1=C(C)CON=C1; reaction energy -45 ± 3 kJ/mol  ([1,5] hydrogen shift)
2. C=C/C=C1\CNOCC1=C; reaction energy +23 ± 3 kJ/mol  ([1,5] hydrogen shift)

* * *

From CC1C(O)=Cc2ccoc21
1. CC1=c2occc2=CC1O; reaction energy +41 ± 2 kJ/mol  ([1,5] hydrogen shift)
2. CC1=C(O)C=C2C=COC21; reaction energy +49 ± 2 kJ/mol  ([1,5] hydrogen shift)
3. CC1C(=O)Cc2ccoc21; reaction energy -61 ± 2 kJ/mol  ([1,3] hydrogen shift)
4. C=C/C(O)=C\c1ccoc1; reaction energy +26 ± 2 kJ/mol
5. C[C@@H]1C(=O)C=C2C=CO[C@H]21; reaction energy -31 ± 2 kJ/mol  ([1,5] hydrogen shift)
6. CCc1occc1C=C=O; reaction energy -6 ± 2 kJ/mol

* * *

From C#COC/C(=C/C)CCP
1. C=C(CCP)C(C)C=C=O; reaction energy -160 ± 3 kJ/mol  ([3,3] sigmatropic shift)
2. C#COC[C@@H]1CCP[C@@H]1C; reaction energy -81 ± 3 kJ/mol

* * *

From C=C(O)[C@@H]([SiH3])[C@](C)(Cl)Br
1. Br.C=C(O)/C([SiH3])=C(\C)Cl; reaction energy +60 ± 3 kJ/mol  (loss of hydrogen bromide)
2. C=C(O)/C([SiH3])=C(/C)Br.Cl; reaction energy +62 ± 3 kJ/mol  (loss of hydrogen chloride)
3. Br.C=C(O)C([SiH3])C(=C)Cl; reaction energy +82 ± 3 kJ/mol  (loss of hydrogen bromide)
4. C=C(O)C([SiH3])C(=C)Br.Cl; reaction energy +73 ± 3 kJ/mol  (loss of hydrogen chloride)
5. CC(=O)[C@@H]([SiH3])[C@](C)(Cl)Br; reaction energy -44 ± 3 kJ/mol  ([1,3] hydrogen shift)
6. C=C=C([SiH3])C(C)(Cl)Br.O; reaction energy +103 ± 3 kJ/mol  (loss of water)